Isomers, calculated energies in kcal/mol (gas phase, electronic energies; best shapes found; ±0.5 kcal/mol)

isomer,energy
C=C1CCOCC1,0
C=C1CCOC1C,1
C=CC1CCOC1,6
C=CC(=C)CCO,9
OCCC1=CCC1,19

isomer,energy
C=CCC(=O)OC/C=C/C#N,0
C=CCC(=O)OC(C#N)C=C,6
C=C/C=C1\OC(=N)C(C=C)O1,19
C=C[C@@H](C#N)O[C@H]1C=CCO1,22